Calculated relative energies of isomers, kcal/mol (gas phase, electronic energies; best shapes found; machine-learned potential, ±0.6 kcal/mol)

| isomer | energy |
|---|---|
| CC(C)(N)C(=S)C(=O)O | 0 |
| CC1(C)NC1(S)C(=O)O | 8 |
| CC1(C)NC(O)(O)C1=S | 20 |
| CC(C)(N)[C-]1[S+]2OC12O | 43 |